Loss of methylamine, calculated (gas phase, no zero-point energy; products apart; closed-shell steps only; machine-learned potential, ±2 kJ/mol)

reaction energy, barrier in kJ/mol
C/C(CC(Cl)CN)=N\N → CN.N#CCC(Cl)CN: -17, 414
C/C(C=O)=C/SCN → CC(=C=S)C=O.CN: +97, 243
C#C[C@@](N)(NC)[C@](C)(N)[SiH3] → C#CC(=N)C(C)(N)[SiH3].CN: +52, 215
CCC(C#N)(NC)ON → C/C=C(/C#N)ON.CN: +100, 322
CNC(=O)/N=C\CCl → CN.O=C=N/C=C/Cl: +106, 204
C=CCC([SiH3])NC → C=C/C=C\[SiH3].CN: +50, 269
CCCCSC(C)NC → C=CSCCCC.CN: +87, 305
CNP1C(O)=NCC1CO → CN.OCC1C=NC(O)=P1: +117, 254
CNC(O)PON → CN.NOPC=O: +75, 166
CNC(C)/C(C)=C/Br → C=C/C(C)=C/Br.CN: +74, 300
CNCC(C)NC → C=CCNC.CN: +93, 301